Calculated reactions, lowest barriers found (electronic energies, gas phase; reactants and products apart; closed-shell steps only; machine-learned potential)

**NS/C(F)=C/OCC=O**

| product | reaction energy (kJ/mol) | barrier (kJ/mol) | kind |
|---|---|---|---|
| C=COC(F)(C=O)SN | -19 ± 3 | 156 ± 3 | [3,3] sigmatropic shift |
| C=CO.NSC(F)=C=O | +80 ± 3 | 283 ± 3 |  |
| NSC1(F)COC=CO1 | -58 ± 3 | 284 ± 3 |  |
| NS/C(F)=C/O/C=C/O | +38 ± 3 | 292 ± 3 | [1,3] hydrogen shift |
| N=[S+][C-](F)COCC=O | +96 ± 3 | 327 ± 9 | [1,4] hydrogen shift |
| NS[C@H](F)[C@H]1OCC1=O | -23 ± 3 | 370 ± 3 |  |


**CC1(N)CNO1.CNC#CCF**

| product | reaction energy (kJ/mol) | barrier (kJ/mol) | kind |
|---|---|---|---|
| CN[C][C@H](CF)N[C@@]1(C)CNO1 | -8 ± 4 | 222 ± 4 | addition |
| CN/C(=C\CF)NC1(C)CNO1 | -162 ± 4 | 224 ± 4 | addition |
| CN[C][C@H](CF)N[C@]1(C)CNO1 | -28 ± 4 | 234 ± 4 | addition |


**C=C=C=C(N)Br.C=CC(N)CO**

| product | reaction energy (kJ/mol) | barrier (kJ/mol) | kind |
|---|---|---|---|
| C=C=C(C(=N)Br)[C@H](C)[C@H](N)CO | -161 ± 4 | 149 ± 4 | addition |
| C=C=C=C(Br)NCCC(N)CO | -84 ± 4 | 259 ± 4 | addition |


**CC(=O)C1(CS)CC1(C)C**

| product | reaction energy (kJ/mol) | barrier (kJ/mol) | kind |
|---|---|---|---|
| CC1(C)C[C@]12CS[C@]2(C)O | +35 ± 3 | 190 ± 3 |  |
| CC(=O)C1(C(C)(C)C)CS1 | -32 ± 3 | 243 ± 3 |  |
| C=C(C)C/C(CS)=C(\C)O | +24 ± 3 | 271 ± 3 |  |
| C=C(C)CC(CS)C(C)=O | -11 ± 3 | 300 ± 3 |  |
| C[C@H]1OSC[C@]12CC2(C)C | +71 ± 3 | 383 ± 3 |  |


**CC1(C)O[C@H]([SiH3])C(N)=N[C@@H]1O**

| product | reaction energy (kJ/mol) | barrier (kJ/mol) | kind |
|---|---|---|---|
| CC1(C)O[C@H]([SiH3])C(=N)N[C@@H]1O | 0 ± 3 | 190 ± 3 | [1,3] hydrogen shift |
| CC(C)(C=O)OC([SiH3])C(=N)N | +44 ± 3 | 194 ± 3 |  |
| CC(C)=O.NC(=C/[SiH3])/N=C\O | +52 ± 3 | 258 ± 3 | retro-[4+2] cycloaddition |
| CC1(C)O[SiH2]CC(N)=NC1O | -185 ± 3 | 265 ± 4 |  |
| CC(C)=C(O)/N=C(/N)C(O)[SiH3] | +47 ± 3 | 336 ± 3 |  |


**C=C/C(N)=C(\C)C(C)C**

| product | reaction energy (kJ/mol) | barrier (kJ/mol) | kind |
|---|---|---|---|
| C=C(/C(N)=C\C)C(C)C | 0 ± 3 | 170 ± 3 | [1,5] hydrogen shift |
| CC(C)C1(C)CC=C1N | +23 ± 3 | 188 ± 3 | ring closure (ring of 4) |
| CC(C)[C@]1(C)C(=N)[C@@H]1C | +82 ± 3 | 280 ± 3 |  |
| C.C=CC(=N)/C(C)=C\C | +74 ± 3 | 303 ± 3 | loss of methane |
| C=C[C@]1(N)C[C@H]1C(C)C | +49 ± 3 | 317 ± 3 |  |
| C/C=C(/N)[C@]1(C)C[C@@H]1C | +26 ± 3 | 318 ± 3 |  |
| C=CC(=N)C(C)C(C)C | -8 ± 3 | 334 ± 3 |  |


**C=C(CO)/C(C)=C(/C)CO**

| product | reaction energy (kJ/mol) | barrier (kJ/mol) | kind |
|---|---|---|---|
| CC1=C(CO)CC1(C)CO | +6 ± 2 | 161 ± 2 | ring closure (ring of 4) |
| CC1=C(C)C(C)(CO)OC1 | -90 ± 2 | 203 ± 2 |  |
| CC1=C(C)C(CO)COC1 | -61 ± 2 | 250 ± 2 |  |
| C=C(CO)[C@H](C)[C@]1(C)CO1 | +24 ± 2 | 291 ± 2 |  |


**F[C@H]1N[C@@]2(S)CC=C1C2**

| product | reaction energy (kJ/mol) | barrier (kJ/mol) | kind |
|---|---|---|---|
| C=C/C(=C\F)CC(=N)S | -163 ± 3 | 87 ± 3 |  |
| F[C@@H]1C[C@@]2(S)CC1=CN2 | -5 ± 3 | 161 ± 3 | [1,3] shift of a group |


**C=CC(F)(CC)SC(O)O**

| product | reaction energy (kJ/mol) | barrier (kJ/mol) | kind |
|---|---|---|---|
| C=CC(F)(S)CC.O=CO | -13 ± 3 | 143 ± 3 | loss of formic acid |
| C/C=C(\F)CC.OC(O)=S | -24 ± 3 | 175 ± 3 |  |
| C=CC(F)(CC)SC=O.O | +14 ± 3 | 185 ± 3 | loss of water |
| CC/C(F)=C/CO.OC=S | +57 ± 3 | 219 ± 3 |  |
| CC[C@]1(F)CCO[C@@H](O)S1 | -62 ± 3 | 262 ± 3 |  |
| C=CC(O)(F)CC.OC=S | +17 ± 3 | 308 ± 9 |  |


**C[BH2-][OH+]CCN**

| product | reaction energy (kJ/mol) | barrier (kJ/mol) | kind |
|---|---|---|---|
| CBOCCN.[H][H] | -55 ± 2 | 117 ± 2 | loss of hydrogen |
| BOCCN.C | -73 ± 2 | 145 ± 2 | loss of methane |
| CBO.CCN | -151 ± 2 | 270 ± 2 |  |
| CBO.[CH-]1C[NH2+]1.[H][H] | +275 ± 2 | 333 ± 2 |  |
| C=[O+][BH2-]C.CN | +117 ± 2 | 350 ± 2 | loss of methylamine |


**CCC(CCl)CC(C)(C)S**

| product | reaction energy (kJ/mol) | barrier (kJ/mol) | kind |
|---|---|---|---|
| C=C(CC)CC(C)(C)S.Cl | +69 ± 3 | 242 ± 3 | loss of hydrogen chloride |
| CCC(C=C(C)C)CCl.S | +76 ± 3 | 271 ± 3 | loss of hydrogen sulfide |
| C=C(C)CC(CC)CCl.S | +79 ± 3 | 271 ± 3 | loss of hydrogen sulfide |


**C=N[C@H]1N[C@H]1N.O=C=C1C=NO1**

| product | reaction energy (kJ/mol) | barrier (kJ/mol) | kind |
|---|---|---|---|
| N[C@@H]1N[C@@H]1N1C[C@]2(C=NO2)C1=O | -191 ± 4 | 82 ± 4 | [2+2] cycloaddition |